Lowest calculated barriers found (electronic energies, gas phase; reactants and products apart; closed-shell steps only; machine-learned potential, ±0.8 kcal/mol)

product, barrier, reaction energy (kcal/mol)

# CC(C)=N[SiH3].ONC(S)CS
C.C/C(=N\[SiH3])SCC(S)NO	75.9	-6.3